Computed reactions, easiest found (electronic energies, gas phase; products apart; ±0.8 kcal/mol)

From C/C=C(\[C@@H](O)CC)[Si@H](S)CO
- C/C=C(/[SiH]=S)C(O)CC.CO: barrier 53.3 kcal/mol; energy change 25.0 kcal/mol
- C/C=C\C(O)CC.OC[SiH]=S: barrier 54.5 kcal/mol; energy change 31.6 kcal/mol
- CC[C@H](O)[C@@]1(CC)S[Si@@H]1CO: barrier 58.4 kcal/mol; energy change 9.7 kcal/mol
- C/C=C/C(=C\C)[SiH](S)CO.O: barrier 69.2 kcal/mol; energy change 13.6 kcal/mol
- CC[C@H](O)[C@@]1(CC)OC[Si@H]1S: barrier 76.7 kcal/mol; energy change 9.5 kcal/mol